Computed activation energies (gas phase, no zero-point energy; relative to separate molecules)

From C=CC(=C)OC.Cc1ccc[nH]1
  CO/C(C)=C/CCc1ccc[nH]1   Ea = 184 ± 9 kJ/mol

From O=C(O)Cc1ccc[nH]1.Oc1ccccc1
  O=C(O)CC1=CC[C@@H]([C@H]2C=CC=CC2=O)N1   Ea = 159 ± 5 kJ/mol

From CSC(=O)CCC#N.[CH2-][S+](C)C
  CS/C([O-])=C/CC#N.C[S+](C)C   Ea = 54 ± 4 kJ/mol
  CSC([O-])(CCC#N)C[S+](C)C   Ea = 61 ± 4 kJ/mol

From C=COC.Nc1ccc[nH]1
  CO[C@@H](C)[C@H]1C=CN=C1N   Ea = 163 ± 3 kJ/mol
  COC(C)Nc1ccc[nH]1   Ea = 224 ± 3 kJ/mol

From N=C=NC1CC(F)=N1
  C=C(F)/N=C/N=C=N   Ea = 126 ± 2 kJ/mol
  N#C/N=C/CC(=N)F   Ea = 178 ± 2 kJ/mol
  C=C(F)/N=C\N=C=N   Ea = 180 ± 2 kJ/mol
  N=C1N=CCC(F)=N1   Ea = 248 ± 2 kJ/mol
  N#CNC1CC(F)=N1   Ea = 326 ± 3 kJ/mol

From CCCC(C)C(=O)N=O
  C=CCCC.O=C=NO   Ea = 188 ± 9 kJ/mol
  CCC/C(C)=C(\[O-])[NH+]=O   Ea = 192 ± 9 kJ/mol
  CCCC1(C)C(=O)N1O   Ea = 207 ± 9 kJ/mol
  C/C=C(\O)N=O.C=CC   Ea = 239 ± 9 kJ/mol
  C[C@@H]1CCC[C@@]1(O)N=O   Ea = 258 ± 9 kJ/mol